Calculated barriers (electronic energies, gas phase; relative to separate molecules; machine-learned potential, ±0.6 kcal/mol)

product, barrier (kcal/mol)

From N=C=CNN.N=CC1(S)NO1
N#C[C@@H](NN)NC[C@@]1(S)NO1	19

From O=C1NCCN(CCl)O1
O=C(O)NCC/N=C\Cl	51
OC1=NCCN(CCl)O1	52
O=C(O)NCC/N=C/Cl	57
O=C=NCCN(O)CCl	72
O=C(O)NC/C=N/CCl	72
O=C1NCC(NCCl)O1	78

From C=COC(=O)F.O=CNC(Cl)Cl
C=COC(O)(F)O/C=N/C(Cl)Cl	25
C=CO.O=CN(C(=O)F)C(Cl)Cl	56
O=C(F)OCCO/C=N\C(Cl)Cl	60

From CC1=CC[C@@]1(O)[C@H](C)O
C=C/C(C)=C(/O)C(C)O	32
C=C/C(C)=C(\O)C(C)O	45
CC1=CCC(=O)C1C.O	63
C[C@@H]1O[C@H]2C[C@]1(O)[C@@H]2C	75
CC1=CC=C1C(C)O.O	81